Easiest reactions found, calculated (gas phase, no zero-point energy; relative to separate molecules; products apart, ions in contact; closed-shell steps only; machine-learned potential)

product, barrier, reaction energy (kcal/mol)

CC(S)/C=C/O.N#CC1CC1
C[C@H](S)[C@H](C=O)C(=N)C1CC1	24.8 ± 0.8	-15.8 ± 0.8  (addition)
C[C@H](S)[C@@H](C=O)C(=N)C1CC1	25.3 ± 0.8	-14.4 ± 0.8  (addition)
C/C(S)=C\C(O)/N=C/C1CC1	44.1 ± 0.8	-3.7 ± 0.8  (addition)

C#N.COC(=O)CO
COC(O)(C#N)CO	45.0 ± 0.6	2.3 ± 0.6  (addition)
CO/C(=C\O)OC=N	48.9 ± 0.6	20.6 ± 0.6  (addition)
CO.N#CC(=O)CO	53.4 ± 0.6	17.5 ± 0.6
COC(=O)COC=N	57.5 ± 0.6	-10.9 ± 0.6  (addition)
C=NO/C(=C/O)OC	65.5 ± 0.6	58.5 ± 0.6  (addition)

CSC(=O)C[NH2+]C(C)=O
C/[S+]=C(/CN)OC(C)=O	12.6 ± 0.6	10.9 ± 0.6  ([1,4] shift of a group)
CC(=O)[S+](C)C(=O)CN	26.7 ± 0.6	17.6 ± 0.6  ([1,4] shift of a group)
CSC(=O)C/[NH+]=C(/C)O	41.4 ± 0.6	-15.8 ± 0.6  ([1,3] hydrogen shift)
C=C1[NH2+]CC(O)(SC)O1	47.6 ± 0.7	22.7 ± 0.6
C=C(O)[NH2+]CC(=O)SC	79.0 ± 0.6	11.3 ± 0.6  ([1,3] hydrogen shift)
CSC(=O)OC1(C)C[NH2+]1	83.0 ± 0.6	13.9 ± 0.6
CSC[NH2+]C(C)=O.[C-]#[O+]	103.0 ± 2.1	14.7 ± 0.7  (loss of carbon monoxide)

C=CCCC(=S)OCO
C=CCCC(=O)S.C=O	24.1 ± 0.6	14.3 ± 0.6  (loss of formaldehyde)
C=CCCC(O)=S.C=O	56.8 ± 0.6	16.7 ± 0.6  (loss of formaldehyde)
CC1CC=C(OCO)S1	67.5 ± 0.7	-3.5 ± 0.6
OCOC1=CCCCS1	71.8 ± 0.6	-2.2 ± 0.6

CNC.OCB(O)O
CNCB(O)CO.O	68.8 ± 0.6	30.8 ± 0.6

CCN1C=C1.N#CC1(Br)C=C1
CC[N+]12[CH-]C1C=CC2(Br)C#N	38.1 ± 0.8	-56.7 ± 0.8
CC/N=C(\N1C=C1)C1(Br)C=C1	64.6 ± 1.0	-10.1 ± 0.8
CCN1C=C1N[C]C1(Br)C=C1	76.2 ± 0.8	19.8 ± 0.8  (addition)

C=C(/N=C1/CN1)C(C)O
C=C1N=C(C(C)O)CN1	35.6 ± 2.1	-42.0 ± 0.6  ([1,5] shift of a group)
C=C(C(C)O)N1CC1=N	41.7 ± 2.1	-0.5 ± 0.6  ([1,3] shift of a group)
C[C@H]1O[C@]1(C)/N=C1/CN1	59.6 ± 0.6	6.4 ± 0.6

S=C(COc1ccccc1)OCc1ccc(Cl)cc1
OCc1ccc(Cl)cc1.S=C=COc1ccccc1	79.6 ± 1.3	39.9 ± 1.3

C=CC(=C)OC.COCO
C=CC(C)(OC)OCOC	44.2 ± 0.4	-12.6 ± 0.4  (addition)
C=C[C@](C)(OC)[C@H](O)OC	54.7 ± 2.0	-20.9 ± 0.4  (addition)
CO/C(C)=C/CCOCO	56.9 ± 2.0	-23.6 ± 0.4  (addition)

O1C2=C1[SiH2]2
[SiH2]=C1[C]O1	4.9 ± 0.3	-16.0 ± 0.3  (ring opening)
[O+]#CC=[SiH-]	6.0 ± 2.1	-101.3 ± 0.3

N=C1CC(=O)OC1Cl
N=C(C=O)CC(=O)Cl	41.2 ± 0.6	10.2 ± 0.6
NC1=C(Cl)OC(=O)C1	73.7 ± 0.6	3.7 ± 0.6  ([1,3] hydrogen shift)
N=C(C=C=O)C(O)Cl	74.6 ± 0.6	19.6 ± 0.6
N=C1C=C(O)OC1Cl	74.8 ± 0.6	14.2 ± 0.6  ([1,3] hydrogen shift)
N=C(CC=O)C(=O)Cl	79.4 ± 0.6	11.2 ± 0.6
N#CCC(=O)OCCl	96.5 ± 0.6	3.2 ± 0.6
CC(=O)OC(Cl)C#N	97.9 ± 0.6	4.5 ± 0.6

BO.OCc1ccncc1
OBOCc1ccncc1.[H][H]	23.0 ± 0.7	-29.2 ± 0.7
OB[C@H]1C=NC=C[C@@H]1CO	35.0 ± 0.7	-0.6 ± 0.7  (addition)
OBC1C=NCC=C1CO	37.6 ± 0.7	-4.4 ± 0.7  (addition)
Cc1ccncc1.OBO	51.9 ± 0.7	-54.3 ± 0.7
OBC1(CO)C=CNC=C1	61.6 ± 0.8	-2.8 ± 0.7  (addition)